Calculated reactions, lowest barriers found (electronic energies, gas phase; products apart; closed-shell steps only)

{"reactant": "CSC(=C=O)CBr", "reactions_kcal_mol": [{"product": "C=C(SC)C(=O)Br", "barrier": 30.2, "reaction_energy": -7.1, "error": 0.5, "type": "[1,3] shift of a group"}, {"product": "C=[S+]/C(=C/[O-])CBr", "barrier": 48.6, "reaction_energy": 28.2, "error": 0.6, "type": "[1,4] hydrogen shift"}, {"product": "CS/C(C=O)=C\\Br", "barrier": 63.3, "reaction_energy": 1.4, "error": 0.5, "type": "[1,3] hydrogen shift"}, {"product": "C=S.OC#CCBr", "barrier": 67.5, "reaction_energy": 60.0, "error": 0.5}]}

---

{"reactant": "NN([SiH3])C#CCS", "reactions_kcal_mol": [{"product": "NN([SiH3])[C]C1CS1", "barrier": 43.9, "reaction_energy": 10.5, "error": 0.5}, {"product": "NN=C=C([SiH3])CS", "barrier": 46.6, "reaction_energy": -7.2, "error": 0.5, "type": "[1,3] shift of a group"}, {"product": "C=C=C(S)N(N)[SiH3]", "barrier": 53.0, "reaction_energy": -3.6, "error": 2.1, "type": "[1,3] shift of a group"}, {"product": "N=[N+]([SiH3])/[C-]=C/CS", "barrier": 62.1, "reaction_energy": 17.9, "error": 0.5, "type": "[1,4] hydrogen shift"}, {"product": "NN([SiH3])/C=C1\\CS1", "barrier": 62.8, "reaction_energy": -12.2, "error": 2.1}]}

---

{"reactant": "S/C=C1/NP1", "reactions_kcal_mol": [{"product": "S/C=C1/[NH2+][P-]1", "barrier": 46.2, "reaction_energy": 13.9, "error": 0.4, "type": "[1,2] hydrogen shift"}, {"product": "PN=C=CS", "barrier": 49.6, "reaction_energy": -5.9, "error": 0.4}]}

---

{"reactant": "CCNC/C(C)=C(\\N)P", "reactions_kcal_mol": [{"product": "CCNCC(C)C(N)=P", "barrier": 56.0, "reaction_energy": -6.1, "error": 0.7}, {"product": "CCNCC(C)(P)C=N", "barrier": 81.1, "reaction_energy": 1.4, "error": 0.6}, {"product": "C[C@@]1([C@@H](N)P)CCNC1", "barrier": 94.5, "reaction_energy": -6.3, "error": 0.6}]}

---

{"reactant": "CC(C)(F)CC(=O)F", "reactions_kcal_mol": [{"product": "CC(C)=CC(=O)F.F", "barrier": 54.2, "reaction_energy": 12.8, "error": 0.6, "type": "loss of hydrogen fluoride"}, {"product": "C=C(C)CC(=O)F.F", "barrier": 59.1, "reaction_energy": 16.7, "error": 0.6, "type": "loss of hydrogen fluoride"}, {"product": "C=C(C)C.O=C(F)F", "barrier": 60.0, "reaction_energy": 24.8, "error": 0.6}, {"product": "CC(C)(F)C=C=O.F", "barrier": 61.5, "reaction_energy": 30.4, "error": 0.6, "type": "loss of hydrogen fluoride"}, {"product": "CC(C)(F)/C=C(\\O)F", "barrier": 79.5, "reaction_energy": 20.6, "error": 0.6, "type": "[1,3] hydrogen shift"}, {"product": "CC1(F)CC(=O)C1.F", "barrier": 80.5, "reaction_energy": 30.5, "error": 0.6, "type": "loss of hydrogen fluoride"}]}

---

{"reactant": "C[C@@H](CS)C(C)(C)[C@@H](O)S", "reactions_kcal_mol": [{"product": "CC(CS)C(C)(C)C=S.O", "barrier": 39.7, "reaction_energy": 10.0, "error": 0.7, "type": "loss of water"}, {"product": "CC(CS)C(C)(C)C=O.S", "barrier": 47.0, "reaction_energy": 8.4, "error": 0.7, "type": "loss of hydrogen sulfide"}, {"product": "CC(C)C(C)CS.OC=S", "barrier": 72.1, "reaction_energy": 7.9, "error": 0.7}, {"product": "C=S.CCC(C)(C)C(O)S", "barrier": 78.2, "reaction_energy": 23.7, "error": 0.7}, {"product": "C[C@@H](S)CC(C)(C)[C@@H](O)S", "barrier": 85.0, "reaction_energy": -2.8, "error": 0.7}, {"product": "CC(C)C(C)CS.O=CS", "barrier": 85.5, "reaction_energy": 6.9, "error": 0.7}, {"product": "CC[C@@H](S)C(C)(C)[C@@H](O)S", "barrier": 86.9, "reaction_energy": -2.2, "error": 0.7}]}

---

{"reactant": "CS[C@@]1(C)CC[C@@H]1Br", "reactions_kcal_mol": [{"product": "Br.CSC1(C)C=CC1", "barrier": 59.7, "reaction_energy": 26.8, "error": 0.6, "type": "loss of hydrogen bromide"}, {"product": "C=C1CCC1Br.CS", "barrier": 72.8, "reaction_energy": 28.7, "error": 2.1, "type": "loss of methanethiol"}]}

---

{"reactant": "C#CNN=C", "reactions_kcal_mol": [{"product": "C#N.C=C=N", "barrier": 30.8, "reaction_energy": -29.0, "error": 0.4, "type": "loss of hydrogen cyanide"}, {"product": "[C-]1=CCN=[NH+]1", "barrier": 37.3, "reaction_energy": 9.4, "error": 0.4, "type": "ring closure (ring of 5)"}, {"product": "C=NN1C=C1", "barrier": 72.1, "reaction_energy": 31.6, "error": 0.4}]}